Computed reactions, easiest found (electronic energies, gas phase; relative to separate molecules; products apart, ions in contact; from a machine-learned potential)

reactant: C=C[C@@H]1C(=N)CS[C@H]1C
product: C/C=C/C(C)SCC#N
barrier: 40.6 ± 0.6 kcal/mol
reaction energy: 2.0 ± 0.6 kcal/mol

reactant: C=C[C@@H]1C(=N)CS[C@H]1C
product: C[C@@H]1SCC2=NCC[C@H]21
barrier: 86.6 ± 0.6 kcal/mol
reaction energy: -12.9 ± 0.6 kcal/mol

reactant: C=C[C@@H]1C(=N)CS[C@H]1C
product: C=CCC(C)SCC#N
barrier: 92.9 ± 0.7 kcal/mol
reaction energy: 5.3 ± 0.6 kcal/mol

reactant: C=C[C@@H]1C(=N)CS[C@H]1C
product: C=C[C@H](C#N)[C@H](C)SC
barrier: 95.3 ± 0.6 kcal/mol
reaction energy: 4.8 ± 0.6 kcal/mol

* * *

reactant: C[C@@H]1[C@H]2O[C]N12.NC1C[SiH2]C1
product: C[C@@H]1[C@H]2O[C@@H]([Si@H]3C[C@@H](N)C3)N12
barrier: 15.6 ± 0.8 kcal/mol
reaction energy: -60.1 ± 0.8 kcal/mol

* * *

reactant: C=N[C@@]12C[C@@H]1O2
product: C=NC(=C)C=O
barrier: 12.7 ± 0.4 kcal/mol
reaction energy: -53.7 ± 0.4 kcal/mol

reactant: C=N[C@@]12C[C@@H]1O2
product: C=CC(=O)N=C
barrier: 17.7 ± 0.4 kcal/mol
reaction energy: -62.0 ± 0.4 kcal/mol

reactant: C=N[C@@]12C[C@@H]1O2
product: C=N[C]CC=O
barrier: 18.4 ± 0.4 kcal/mol
reaction energy: -25.1 ± 0.4 kcal/mol

* * *

reactant: C[C@@H]1C[C@]1(N)OC(F)=S
product: CC1CC1=[NH2+].O=C(F)[S-]
barrier: 19.1 ± 0.6 kcal/mol
reaction energy: 16.1 ± 0.7 kcal/mol

reactant: C[C@@H]1C[C@]1(N)OC(F)=S
product: CCCC(=N)OC(F)=S
barrier: 90.8 ± 0.7 kcal/mol
reaction energy: -7.8 ± 0.6 kcal/mol

reactant: C[C@@H]1C[C@]1(N)OC(F)=S
product: CC(C)C(=N)OC(F)=S
barrier: 93.7 ± 0.7 kcal/mol
reaction energy: -8.8 ± 0.6 kcal/mol

* * *

reactant: ClC1(Br)C[SiH2]1.ClP1S[C@@H]2O[C@@H]21
product: C=C(Cl)[SiH2]O[C@H]1[C@H](Br)SP1Cl
barrier: 12.5 ± 0.8 kcal/mol
reaction energy: -87.2 ± 0.8 kcal/mol

reactant: ClC1(Br)C[SiH2]1.ClP1S[C@@H]2O[C@@H]21
product: Cl[C-](Br)C[SiH2][S+]1C2OC2P1Cl
barrier: 33.2 ± 0.8 kcal/mol
reaction energy: 30.4 ± 0.8 kcal/mol

* * *

reactant: CC1=CCB1O.N=C=C1NC1=O
product: CC1(C(=N)C2=NC2=O)CCB1O
barrier: 14.3 ± 0.9 kcal/mol
reaction energy: -46.4 ± 0.8 kcal/mol

reactant: CC1=CCB1O.N=C=C1NC1=O
product: CC1=CCB(O)NC1=C=O.[C-]#[NH+]
barrier: 25.9 ± 0.8 kcal/mol
reaction energy: -81.1 ± 0.9 kcal/mol

reactant: CC1=CCB1O.N=C=C1NC1=O
product: C/C1=C/CC(=N)C2=C(N2)OB1O
barrier: 32.2 ± 1.0 kcal/mol
reaction energy: -50.4 ± 0.8 kcal/mol

reactant: CC1=CCB1O.N=C=C1NC1=O
product: N=C(CC1=CCB1O)C1=C(O)N1
barrier: 65.2 ± 0.9 kcal/mol
reaction energy: -9.3 ± 0.8 kcal/mol